Computed reactions and their energies (gas phase, no zero-point energy; reactants and products apart; ±0.7 kcal/mol)

# C[C@H](O)[C@@H]1OC(=S)O[C@]1(C)Br
1. Br.C=C1OC(=S)O[C@H]1[C@H](C)O; energy change +17.4 kcal/mol  (loss of hydrogen bromide)
2. C=C(Br)[C@@H](OC(=O)S)[C@H](C)O; energy change +1.9 kcal/mol
3. C/C=C1\OC(=S)OC1(C)Br.O; energy change +9.2 kcal/mol  (loss of water)
4. C=C[C@@H]1OC(=S)O[C@]1(C)Br.O; energy change +13.2 kcal/mol  (loss of water)
5. C[C@]1(Br)O[C@@]2(S)C[C@H](O)[C@@H]1O2; energy change +4.7 kcal/mol
6. C[C@H](O)C(=O)[C@@](C)(Br)OC=S; energy change +16.2 kcal/mol
# C#CSCC.FC=C1NN1
1. C=C(SCC)C(F)C1=NN1; energy change -41.9 kcal/mol  (addition)
# N=C1OC(CN)C1=C=O
1. N=C=O.NCC=C=C=O; energy change +7.2 kcal/mol  (retro-[2+2] cycloaddition)
2. N=C1OC2CNC(O)=C12; energy change +1.8 kcal/mol
3. N=C=C=C=O.NCC=O; energy change +17.2 kcal/mol  (retro-[2+2] cycloaddition)
4. NC1=C2C(=O)NCC2O1; energy change -10.2 kcal/mol
5. N#COC(C#CO)CN; energy change +33.0 kcal/mol